[1,4] hydrogen shift: 12 computed examples (gas phase, electronic energies; closed-shell steps only; from a machine-learned potential)

(barrier; kcal/mol)
[SiH3]OC1=CC=C(Cl)SN1 | [SiH3]OC1=CCC(Cl)=S=N1 | 52.3 ± 0.7
C=CN(O)C(CN)CC=C=N | C/C=[N+](\[O-])C(CN)CC=C=N | 28.9 ± 0.8
O=C(Cl)C1(C(F)=S)CCO1 | O=C(Cl)[C@@]1([C@@H](F)[S-])CC=[O+]1 | 63.0 ± 0.8
CNC(=O)C(O)S | C[NH2+]C(=O)C(O)[S-] | 35.7 ± 0.5
CC1=C(N)[C@@H](N=S)[C@H](O)[C@H]1Cl | CC1=C([NH-])[C@@H]([NH+]=S)[C@H](O)[C@H]1Cl | 50.7 ± 2.2
C[C@@H]1C[C@H](C=O)/C1=C/N=N | CC1=C([CH-][NH+]=N)C(C=O)C1 | 55.2 ± 0.7
C=C(NN)/C(N)=C\OC | CO/C=C([NH-])\C(C)=[NH+]/N | 50.3 ± 0.6
N#CC(N)=C1COCOC1 | [NH+]#CC([NH-])=C1COCOC1 | 87.4 ± 2.1
C[SiH](S)C(=N)N=O | C[SiH]([S-])C(N)=[N+]=O | 15.2 ± 2.1
C=C(N)/N=C/CF | C/C(N)=N/[C]CF | 49.1 ± 0.5
C=C(SC)N(O)SCC | CCS/[N+]([O-])=C(/C)SC | 33.8 ± 0.6
NC1(N)CNC1=S | NC1([NH3+])CN=C1[S-] | 55.3 ± 0.5